Calculated reactions and barriers (gas phase, no zero-point energy; products apart; closed-shell steps only; ±3 kJ/mol)

COCC#C[C:1](C#N)([NH2:2])[OH:3]>>COCC#C[C:1](C#N)=[O:3].[NH3:2]
broken C1–N2, O3–H4; formed N2–H4
barrier 161 kJ/mol, ΔE = 34 kJ/mol

COCC#C[C:1](N)([OH:2])[C:3]#N>>COCC#C[C:1](N)=[O:2].N#[CH:3]
broken C1–C3, O2–H4; formed C3–H4
barrier 169 kJ/mol, ΔE = -26 kJ/mol

COC[C:1]#C[C:2](N)(C#N)[OH:3]>>COC[C:1](=C=[C:2](N)C#N)[OH:3]
broken C2–O3; formed C1–O3
barrier 239 kJ/mol, ΔE = -45 kJ/mol

COCC#C[C:1](C#N)([NH2:2])[OH:3]>>COCC#C[C:1](C#N)=[NH:2].[OH2:3]
broken C1–O3, N2–H4; formed O3–H4
barrier 240 kJ/mol, ΔE = 31 kJ/mol

COCC#[C:1][C:2](N)(C#N)[OH:3]>>COCC#[CH:1].N#C[C:2](N)=[O:3]
broken C1–C2, O3–H4; formed C1–H4
barrier 259 kJ/mol, ΔE = -12 kJ/mol

CO[CH2:1]C#[C:2]C(N)(O)[C:3]#[N:4]>>CO[CH:1]=C=[C:2]1C(N)(O)[C:3]1=[NH:4]
broken C1–H5; formed C2–C3, N4–H5
barrier 281 kJ/mol, ΔE = 149 kJ/mol


C[Si:1]1(C)[NH:2][CH:3]1[O:4]CC(=O)Cl>>C[Si:1](C)([CH:3]=[NH:2])[O:4]CC(=O)Cl
broken Si1–N2, C3–O4; formed Si1–O4
barrier 105 kJ/mol, ΔE = -160 kJ/mol

C[Si:1]1(C)N[CH:2]1OC[C:3](=O)[Cl:4]>>C[Si:1]1(C)N[CH:2]([Cl:4])OC[C:3]1=O
broken Si1–C2, C3–Cl4; formed Si1–C3, C2–Cl4
barrier 117 kJ/mol, ΔE = -136 kJ/mol

C[Si:1]1(C)N[CH:2]1[O:3]CC(=O)Cl>>C[Si:1](C)(N[CH:2])[O:3]CC(=O)Cl
broken Si1–C2, C2–O3; formed Si1–O3
barrier 144 kJ/mol, ΔE = -65 kJ/mol

C[Si]1(C)C(OC[C:2](Cl)=[O:3])[NH:1]1>>C[Si]1(C)[C@H]2OC[C@:2](Cl)([OH:3])[N:1]21
broken N1–H4; formed N1–C2, O3–H4
barrier 156 kJ/mol, ΔE = -5 kJ/mol


CCCO[C:1](Cl)([OH:2])[Cl:3]>>CCCO[C:1](Cl)=[O:2].[ClH:3]
broken C1–Cl3, O2–H4; formed Cl3–H4
barrier 91 kJ/mol, ΔE = -40 kJ/mol

OC(Cl)(Cl)[O:4][CH2:3][CH2:2][CH3:1]>>OC(Cl)(Cl)[O:4][CH3:1].[CH2:2]=[CH2:3]
broken C1–C2, C3–O4; formed C1–O4
barrier 443 kJ/mol, ΔE = 119 kJ/mol


CC1/C(=C/F)[NH:3][CH2:2][S:1]1>>CC(/C(=C/F)[N:3]=[CH2:2])[SH:1]
broken S1–C2, N3–H4; formed S1–H4
barrier 239 kJ/mol, ΔE = 65 kJ/mol

C[CH:1]1/C(=[CH:4]/F)N[CH2:3][S:2]1>>C/[CH:1]=C(\N[CH:3]=[S:2])[CH2:4]F
broken C1–S2, C3–H5; formed C4–H5
barrier 298 kJ/mol, ΔE = -8 kJ/mol